Substituent effects on [R]C#N with nitronium (substitution at oxygen), computed (electronic energies, gas phase; relative to the pair in contact; products in contact; lowest routes found; from a machine-learned potential, ±2 kJ/mol)

R = dimethylamino: CN(C)C#N.O=[N+]=O → C[N+](C)=C=N[O-].N#[O+]

R,barrier / kJ/mol,reaction energy / kJ/mol
dimethylamino,18,-52
amino,130,41
tert-butyl,155,31
dihydroxyboryl,179,25
hydroxy,180,73
methoxycarbonyl,197,49